Easiest reactions found, calculated (gas phase, no zero-point energy; reactants and products apart; machine-learned potential)

Start: BCCC(C)C.NC(=O)n1cnc(=O)s1

| product | barrier (kcal/mol) | reaction energy (kcal/mol) | kind |
|---|---|---|---|
| CC(C)CCBOC(N)n1cnc(=O)s1 | 6.9 ± 1.1 | -34.9 ± 1.1 | addition |

---

Start: Cl[C@@]12C[C@@H]1CN2

| product | barrier (kcal/mol) | reaction energy (kcal/mol) | kind |
|---|---|---|---|
| C=CCC(=N)Cl | 34.5 ± 2.0 | -29.7 ± 0.4 |  |
| ClCC1=CCN1 | 56.9 ± 2.1 | -8.1 ± 0.4 |  |
| NCC1C=C1Cl | 68.4 ± 2.0 | 15.6 ± 0.4 |  |
| CC1CN=C1Cl | 93.5 ± 0.4 | -20.4 ± 0.4 |  |

---

Start: OC#CC1CC(O)(O)O1

| product | barrier (kcal/mol) | reaction energy (kcal/mol) | kind |
|---|---|---|---|
| O=C(O)CC(O)C#CO | 33.1 ± 0.4 | -23.4 ± 0.4 |  |
| O.O=C=C=CCC(=O)O | 34.5 ± 0.4 | -26.0 ± 0.4 | loss of water |
| O.O=C1CC(C#CO)O1 | 41.6 ± 0.4 | -1.1 ± 0.4 | loss of water |
| O=C=C=CCC(O)(O)O | 42.3 ± 0.4 | -25.6 ± 0.4 |  |
| C=CC#CO.O=C(O)O | 49.8 ± 0.4 | -13.0 ± 0.4 | retro-[2+2] cycloaddition |
| O=C=CC1CC(O)(O)O1 | 61.3 ± 0.4 | -31.8 ± 0.4 |  |